Computed reactions and their energies (gas phase, no zero-point energy; products apart; closed-shell steps only; from a machine-learned potential)

product, reaction energy (kcal/mol)

From O=C[C@@H](O)[C@@H](O)Cl
Cl.O=CC(O)C=O	13.2 ± 0.5  (loss of hydrogen chloride)
O=CC(O)Cl.[C-]#[O+].[H][H]	29.1 ± 0.5


From O=C[C@@H](O)[C@H](O)CC(=O)O
O/C=C\O.O=CCC(=O)O	29.0 ± 0.4
O=C[C@@H](O)[C@H]1CC(O)(O)O1	26.1 ± 0.4
O/C=C/O.O=C(O)/C=C\O	28.9 ± 0.4
O=C(O)C[C@H]1O[C@H](O)[C@H]1O	13.4 ± 0.4
O.O=CC(O)/C=C/C(=O)O	16.3 ± 0.4  (loss of water)
C[C@@H](O)[C@H](O)C=O.O=C=O	-4.2 ± 0.4  (loss of carbon dioxide)
O.O=C=C[C@@H](O)[C@H](O)C=O	39.6 ± 0.4  (loss of water)
O.O=C/C=C(/O)CC(=O)O	6.6 ± 0.4  (loss of water)
O=C(O)CCO.O=CC=O	24.6 ± 0.4


From COC[C@@H](O)[C@H](O)C=O
COCC=O.O/C=C\O	28.3 ± 0.4
COCC(O)C=O.[C-]#[O+].[H][H]	29.0 ± 0.4
COCC(O)/C(O)=C\O	9.2 ± 0.4  ([1,3] hydrogen shift)
CO/C=C\C(O)C=O.O	13.3 ± 0.4  (loss of water)
COC/C(O)=C\C=O.O	5.1 ± 0.4  (loss of water)


From CC(=O)N[C@@H](O)[C@@H](O)C=O
CC(=N)O.O=CC(O)C=O	29.5 ± 0.7
C[C@@]1(O)N[C@@H](O)C(O)=CO1	18.4 ± 0.7
CC(=O)/N=C/O.O/C=C/O	36.9 ± 0.7
CC(=O)/N=C\C(O)C=O.O	26.3 ± 0.7  (loss of water)
CC(=O)/N=C/C(O)C=O.O	26.4 ± 0.7  (loss of water)


From O=C[C@@H](O)[C@@H](O)Br
Br.O=CC(O)C=O	14.7 ± 0.5  (loss of hydrogen bromide)
O/C=C\O.O=CBr	22.1 ± 0.5
O[C@@H]1[C@H](O)O[C@H]1Br	13.5 ± 0.5
O=CC(O)(Br)CO	-1.0 ± 0.5
O=CC(O)Br.[C-]#[O+].[H][H]	28.0 ± 0.5
O/C=C(/O)C(O)Br	10.7 ± 0.5  ([1,3] hydrogen shift)


From CN(C)CP(C)(C)=O
C=P(C)(O)CN(C)C	36.6 ± 0.6  ([1,3] hydrogen shift)
CN(C)C=P(C)(C)O	37.7 ± 0.6  ([1,3] hydrogen shift)
CN1CP(C)(C)(O)C1	42.1 ± 0.6
C=NC.C=P(C)(C)O	47.5 ± 0.6
CCP(C)(=O)N(C)C	-13.8 ± 0.6
CN(C)P1(C)(C)CO1	46.6 ± 0.6